Calculated start, saddle point and product (gas phase, electronic energies; machine-learned potential, ±3 kJ/mol)

C=N[C@](C)(N)[C@H](CN)OCF → C[C@]1(N)NCNC[C@@H]1OCF

25
reactant, positions in Å
C 0.88 2.01 1.18
N 0.00 1.68 0.33
C 0.35 0.73 -0.75
C 1.83 0.64 -1.08
N -0.35 1.13 -1.96
C -0.17 -0.66 -0.34
C -1.68 -0.77 -0.15
N -2.14 -0.18 1.10
O 0.56 -1.02 0.82
C 0.25 -2.27 1.32
F 1.34 -2.68 2.05
H 0.59 2.68 1.98
H 1.90 1.64 1.18
H 2.40 0.17 -0.28
H 2.24 1.64 -1.26
H 1.95 0.05 -1.98
H -1.25 1.53 -1.71
H 0.17 1.87 -2.42
H 0.10 -1.33 -1.17
H -2.15 -0.36 -1.05
H -1.94 -1.83 -0.13
H -1.88 0.80 1.13
H -3.15 -0.24 1.16
H 0.10 -3.00 0.51
H -0.60 -2.23 1.99

25
transition state, 205 kJ/mol above the reactant
C -0.36 1.23 1.62
N -0.18 1.85 0.35
C 0.19 0.87 -0.67
C 1.66 0.99 -1.06
N -0.71 1.14 -1.81
C -0.15 -0.59 -0.27
C -1.49 -0.68 0.46
N -1.70 0.54 1.29
O 0.89 -1.14 0.54
C 1.05 -2.50 0.34
F 1.84 -2.97 1.34
H -0.57 1.96 2.39
H 0.37 0.49 1.97
H 2.30 0.81 -0.20
H 1.83 2.00 -1.42
H 1.93 0.28 -1.85
H -0.87 2.14 -1.81
H -0.26 0.91 -2.68
H -0.22 -1.17 -1.20
H -2.31 -0.74 -0.25
H -1.50 -1.56 1.10
H -1.65 1.44 0.51
H -2.39 0.41 2.02
H 1.54 -2.70 -0.62
H 0.09 -3.03 0.39

25
product, -34 kJ/mol relative to the reactant
C -0.53 1.30 1.56
N -0.45 1.80 0.21
C 0.13 0.83 -0.73
C 1.64 1.03 -0.78
N -0.52 1.10 -2.01
C -0.24 -0.62 -0.35
C -1.57 -0.59 0.41
N -1.46 0.15 1.66
O 0.78 -1.18 0.48
C 0.79 -2.56 0.43
F 1.61 -2.98 1.43
H -0.88 2.10 2.21
H 0.48 1.02 1.87
H 2.09 0.93 0.20
H 1.84 2.03 -1.16
H 2.11 0.29 -1.44
H -0.38 2.08 -2.24
H -0.07 0.56 -2.74
H -0.33 -1.21 -1.27
H -2.31 -0.12 -0.25
H -1.93 -1.59 0.63
H -1.39 2.02 -0.12
H -1.11 -0.47 2.38
H 1.21 -2.92 -0.52
H -0.20 -2.99 0.61

Bond lengths, start to saddle to product (Å; atoms in order): N8–H22 1.01, 1.19, 2.58; C1–N8 3.73, 1.54, 1.48; N2–H22 2.23, 1.53, 1.01